Lowest calculated barriers found (gas phase, electronic energies; reactants and products apart; closed-shell steps only)

Reactions of CCSNCNC
→ C=NSCC.CN: barrier 2.12 ± 0.02 eV; energy change 0.67 ± 0.02 eV  (loss of methylamine)
→ C=NC.CCSN: barrier 2.89 ± 0.02 eV; energy change 0.69 ± 0.02 eV
→ C=C.CNCNS: barrier 3.54 ± 0.02 eV; energy change 1.27 ± 0.02 eV  (loss of ethylene)

Reactions of CC(=S)[C@H]1C[C@@H](F)CO1
→ C/C(S)=C1/CC(F)CO1: barrier 2.57 ± 0.03 eV; energy change -0.10 ± 0.03 eV  ([1,3] hydrogen shift)
→ CC(=S)C1C=CCO1.F: barrier 2.64 ± 0.03 eV; energy change 0.58 ± 0.03 eV  (loss of hydrogen fluoride)
→ C=C(S)[C@H]1C[C@@H](F)CO1: barrier 2.68 ± 0.03 eV; energy change 0.22 ± 0.03 eV  ([1,3] hydrogen shift)
→ CC(=S)C1CC=CO1.F: barrier 2.90 ± 0.03 eV; energy change 0.47 ± 0.03 eV  (loss of hydrogen fluoride)
→ CC(=S)/C=C/C(F)CO: barrier 3.63 ± 0.03 eV; energy change 0.28 ± 0.03 eV
→ CC(=S)/C=C\C(F)CO: barrier 3.64 ± 0.03 eV; energy change 0.39 ± 0.03 eV
→ C=C(F)CC(O)C(C)=S: barrier 4.22 ± 0.03 eV; energy change 0.25 ± 0.03 eV

Reactions of CC1=N[C@H]2O[C@@H](C1)N[C@@H]2S
→ CC1=N[C@H]2O[C@@H](C1)[NH2+][C@@H]2[S-]: barrier 1.42 ± 0.03 eV; energy change 1.07 ± 0.03 eV  ([1,3] hydrogen shift)
→ CC1=N[C@@H]2C=N[C@H](C1)O2.S: barrier 2.12 ± 0.03 eV; energy change 0.77 ± 0.03 eV  (loss of hydrogen sulfide)
→ C=C(C)/N=C\C(S)NC=O: barrier 2.49 ± 0.03 eV; energy change 0.51 ± 0.03 eV
→ C[C@@H]1C[C@@H](/N=C\S)OC=N1: barrier 2.75 ± 0.09 eV; energy change 0.34 ± 0.03 eV

Reactions of O[C@H]1COO[C@@H]1CCl
→ C=O.O=CC(O)CCl: barrier 1.14 ± 0.03 eV; energy change -1.53 ± 0.02 eV  (loss of formaldehyde)
→ O=CCCl.O=CCO: barrier 1.32 ± 0.03 eV; energy change -1.64 ± 0.02 eV
→ C=C1OOCC1O.Cl: barrier 3.09 ± 0.03 eV; energy change 0.74 ± 0.02 eV  (loss of hydrogen chloride)
→ OOCC(O)/C=C/Cl: barrier 3.10 ± 0.03 eV; energy change 0.65 ± 0.02 eV

Reactions of NC1(F)CC=CC1
→ F.N=C1CC=CC1: barrier 1.89 ± 0.02 eV; energy change 0.65 ± 0.02 eV  (loss of hydrogen fluoride)
→ F.NC1=CC=CC1: barrier 1.90 ± 0.02 eV; energy change 0.64 ± 0.02 eV  (loss of hydrogen fluoride)
→ FC1=CC=CC1.N: barrier 3.14 ± 0.02 eV; energy change 1.00 ± 0.02 eV  (loss of ammonia)
→ C=CCCC(=N)F: barrier 3.28 ± 0.02 eV; energy change 0.50 ± 0.02 eV
→ C/C=C\CC(=N)F: barrier 4.27 ± 0.02 eV; energy change 0.49 ± 0.02 eV

Reactions of CC(N)/C=C\O.CC1=C(CO)N1
→ CC1=N[C@]1(CO)[C@@H](O)C[C@@H](C)N: barrier 0.86 ± 0.04 eV; energy change -2.42 ± 0.04 eV  (addition)

Reactions of CCCC(O)[BH2-]OC1=[N+](N)N(O)O1
→ BC(O)CCC.N/N=N\O.O=C=O: barrier 0.48 ± 0.04 eV; energy change -1.82 ± 0.04 eV

Reactions of CCO[C@H]1C[Si@@H]1P
→ CCOCC[SiH]=P: barrier 1.97 ± 0.02 eV; energy change -0.56 ± 0.02 eV
→ CCOC(C)[SiH]=P: barrier 2.14 ± 0.02 eV; energy change -0.36 ± 0.02 eV
→ C=C.O[C@H]1C[Si@@H]1P: barrier 3.03 ± 0.02 eV; energy change 0.85 ± 0.02 eV  (loss of ethylene)